Computed reactions and their energies (gas phase, no zero-point energy; reactants and products apart; closed-shell steps only; ±2 kJ/mol)

reactant: OC1CCCOP1
product: C1=POCCC1.O
reaction energy: 19 kJ/mol

reactant: OC1CCCOP1
product: O[PH]1=CCCCO1
reaction energy: -3 kJ/mol

reactant: OC1CCCOP1
product: C1=CPOCC1.O
reaction energy: 57 kJ/mol

reactant: OC1CCCOP1
product: C=CCC(O)PO
reaction energy: 44 kJ/mol

reactant: OC1CCCOP1
product: [OH2+]C1CCCO[P-]1
reaction energy: 340 kJ/mol

reactant: OC1CCCOP1
product: OCCCC(O)=P
reaction energy: 84 kJ/mol

reactant: OC1CCCOP1
product: CCCOPC=O
reaction energy: 56 kJ/mol

reactant: OC1CCCOP1
product: C[C@H]1C[C@H](O)PO1
reaction energy: -6 kJ/mol


reactant: CC/C=C(/C)CCCl
product: C=C/C(C)=C\CC.Cl
reaction energy: 65 kJ/mol

reactant: CC/C=C(/C)CCCl
product: CC1=CC(C)CC1.Cl
reaction energy: -2 kJ/mol

reactant: CC/C=C(/C)CCCl
product: C.C=C/C(C)=C/CCl
reaction energy: 75 kJ/mol


reactant: BC/C=C(/C)F.C=C1BCCO1
product: BCC([BH-]1CC[O+]=C1C)C(=C)F
reaction energy: -41 kJ/mol

reactant: BC/C=C(/C)F.C=C1BCCO1
product: BC[C@H]1CCOC(=C)B[C@@]1(C)F
reaction energy: -66 kJ/mol


reactant: CN(CCS)[SiH](C)C
product: C.CN1CCS[SiH]1C
reaction energy: -49 kJ/mol

reactant: CN(CCS)[SiH](C)C
product: C=CS.CN[SiH](C)C
reaction energy: 80 kJ/mol

reactant: CN(CCS)[SiH](C)C
product: CSCCN[SiH](C)C
reaction energy: -27 kJ/mol

reactant: CN(CCS)[SiH](C)C
product: C=CN(C)[SiH](C)C.S
reaction energy: 59 kJ/mol

reactant: CN(CCS)[SiH](C)C
product: C=S.CN(C)[SiH](C)C
reaction energy: 122 kJ/mol

reactant: CN(CCS)[SiH](C)C
product: C/N=C\CS.C[SiH2]C
reaction energy: 170 kJ/mol


reactant: CN1CSC12COCNO2
product: C/[N+](C[S-])=C1/COCNO1
reaction energy: 62 kJ/mol

reactant: CN1CSC12COCNO2
product: C=NOC1(CO)SCN1C
reaction energy: -9 kJ/mol


reactant: CN(C)c1ccc(OC(F)(F)F)[nH]1
product: C[NH+](C)[c-]1ccc(OC(F)(F)F)n1
reaction energy: 89 kJ/mol

reactant: CN(C)c1ccc(OC(F)(F)F)[nH]1
product: CN(C)C1C=CC(OC(F)(F)F)=N1
reaction energy: 41 kJ/mol

reactant: CN(C)c1ccc(OC(F)(F)F)[nH]1
product: CN(C)c1ccc([OH+]C(F)(F)F)[n-]1
reaction energy: 311 kJ/mol

reactant: CN(C)c1ccc(OC(F)(F)F)[nH]1
product: CN1C[C@]12C=C[C@H](OC(F)(F)F)N2
reaction energy: 96 kJ/mol


reactant: CCC12CCN1CCO2
product: C=C.CCC1=NCCO1
reaction energy: 22 kJ/mol

reactant: CCC12CCN1CCO2
product: CCC1=CCN1CCO
reaction energy: 77 kJ/mol

reactant: CCC12CCN1CCO2
product: CCC1CCN=CCO1
reaction energy: -8 kJ/mol

reactant: CCC12CCN1CCO2
product: C=NCCOC(=C)CC
reaction energy: 45 kJ/mol

reactant: CCC12CCN1CCO2
product: CCC12[CH-]C[NH+]1CCO2
reaction energy: 265 kJ/mol


reactant: C=C(C)N(CC)CCC
product: C=CC.CCN=C(C)C
reaction energy: 56 kJ/mol

reactant: C=C(C)N(CC)CCC
product: C=C.CCCN=C(C)C
reaction energy: 66 kJ/mol

reactant: C=C(C)N(CC)CCC
product: C=C(C)NCC.C=CC
reaction energy: 66 kJ/mol